Computed reactions, easiest found (electronic energies, gas phase; reactants and products apart; closed-shell steps only; machine-learned potential)

From CBC(C)C(=N)CC
  CBCCC(=N)CC   activation energy 51.8 ± 0.6 kcal/mol; energy change -0.2 ± 0.6 kcal/mol
  CC[C@]1(N)B(C)[C@H]1C   activation energy 51.9 ± 0.6 kcal/mol; energy change 21.5 ± 0.6 kcal/mol
  CB/C(C)=C(\N)CC   activation energy 66.9 ± 0.6 kcal/mol; energy change -4.1 ± 0.6 kcal/mol
  CBC(C)/C(N)=C\C   activation energy 67.0 ± 0.6 kcal/mol; energy change 4.0 ± 0.6 kcal/mol
  CBCC.CCC#N   activation energy 89.3 ± 0.6 kcal/mol; energy change 5.7 ± 0.6 kcal/mol

* * *

From C=COCN=C=N
  C=NC(=N)CC=O   activation energy 28.6 ± 0.5 kcal/mol; energy change -10.3 ± 0.5 kcal/mol
  C1N=C2NCC2O1   activation energy 51.0 ± 0.5 kcal/mol; energy change 11.1 ± 0.5 kcal/mol
  C=CO.C=NC#N   activation energy 51.4 ± 0.5 kcal/mol; energy change 13.1 ± 0.5 kcal/mol
  C=C=O.C=NC=N   activation energy 56.1 ± 0.5 kcal/mol; energy change 13.5 ± 0.5 kcal/mol
  N#CN1CCOC1   activation energy 61.8 ± 0.5 kcal/mol; energy change -12.2 ± 0.5 kcal/mol
  C=C1OCN=C1N   activation energy 77.8 ± 0.5 kcal/mol; energy change -27.5 ± 0.5 kcal/mol

* * *

From C=C1C[C@H](C#N)C[C@@]1(C)N
  C=C1CC(C#N)C=C1C.N   activation energy 72.0 ± 0.7 kcal/mol; energy change 11.0 ± 0.7 kcal/mol
  C[C@]12C[C@H](C#N)C[C@@]1(C)N2   activation energy 72.4 ± 0.7 kcal/mol; energy change 4.4 ± 0.7 kcal/mol
  C=C(C)C(C)(N)/C=C/C#N   activation energy 80.1 ± 2.1 kcal/mol; energy change 16.7 ± 0.7 kcal/mol
  C[C@@]12C[C@H](C#N)C[C@]1(N)C2   activation energy 86.5 ± 2.1 kcal/mol; energy change 5.1 ± 0.7 kcal/mol

* * *

From C=C(C)OC(=C)C(N)N
  C#CC(N)N.CC(C)=O   activation energy 56.3 ± 0.6 kcal/mol; energy change 20.0 ± 0.6 kcal/mol
  C#CC.CC(=O)C(N)N   activation energy 60.8 ± 0.7 kcal/mol; energy change 17.1 ± 0.6 kcal/mol
  C=C(CC(C)=O)C(N)N   activation energy 72.1 ± 0.6 kcal/mol; energy change -18.6 ± 0.6 kcal/mol

* * *

From COC([O-])(F)Cc1ccc(C(F)(F)F)cc1
  COC1C=C(C(F)(F)F)[CH-]C=C1CC(=O)F   activation energy 35.5 ± 1.1 kcal/mol; energy change 30.0 ± 1.1 kcal/mol

* * *

From C=C1CC(=O)S1.ClCC1=CON1
  C=C1CC(=O)[C@H]2ON[C@@]2(CCl)S1   activation energy 31.1 ± 0.8 kcal/mol; energy change -31.0 ± 0.8 kcal/mol
  C[C@]1([C@@H]2ON/C2=C\Cl)CC(=O)S1   activation energy 40.5 ± 0.9 kcal/mol; energy change -31.6 ± 0.8 kcal/mol

* * *

From CC(=O)C1=NCCN1
  C/C([O-])=C1\NCC=[NH+]1   activation energy 68.8 ± 0.6 kcal/mol; energy change 35.7 ± 0.6 kcal/mol
  C=C(O)C1=NCCN1   activation energy 71.8 ± 0.6 kcal/mol; energy change 7.6 ± 0.6 kcal/mol
  C=N/C([NH+]=C)=C(\C)[O-]   activation energy 74.7 ± 0.6 kcal/mol; energy change 39.2 ± 0.6 kcal/mol
  CC(=O)C(=N)N1CC1   activation energy 80.2 ± 2.1 kcal/mol; energy change 30.0 ± 0.6 kcal/mol
  C/C=N\C(=N)C(C)=O   activation energy 81.5 ± 0.6 kcal/mol; energy change 13.3 ± 0.6 kcal/mol
  C/C(O)=C1\N=CCN1   activation energy 89.8 ± 0.6 kcal/mol; energy change 14.7 ± 0.6 kcal/mol

* * *

From C[C@H]1N[C@]2(N)O[C@]12C
  C[C@H]1N=C(N)[C@]1(C)O   activation energy 40.1 ± 0.6 kcal/mol; energy change -20.8 ± 0.6 kcal/mol
  C[C@H]1NC(=O)[C@@]1(C)N   activation energy 49.7 ± 0.6 kcal/mol; energy change -36.8 ± 0.6 kcal/mol
  C=C1[C@@H](C)N[C@]1(N)O   activation energy 57.6 ± 0.6 kcal/mol; energy change -11.2 ± 0.6 kcal/mol